Computed barriers for different R in [R]CC(=O)Br (loss of hydrogen bromide) (gas phase, electronic energies; products apart; closed-shell steps only; lowest routes found; from a machine-learned potential)

R = 4-methylphenyl: Cc1ccc(CC(=O)Br)cc1 → Br.Cc1ccc(C=C=O)cc1

barrier, reaction energy (kcal/mol)
- tert-butyl  38.7 ± 0.6  +30.1 ± 0.6
- vinyl  41.6 ± 0.5  +25.9 ± 0.5
- dimethylphosphino  36.3 ± 0.6  +25.4 ± 0.6
- chloromethyl  42.7 ± 0.4  +29.9 ± 0.5
- carboxy  43.3 ± 0.5  +21.1 ± 0.5
- cyanomethyl  47.3 ± 0.5  +31.6 ± 0.5
- oxiranyl  41.9 ± 0.6  +29.2 ± 0.6
- trimethylsilyl  32.2 ± 0.6  +23.8 ± 0.6
- mercapto  44.7 ± 0.4  +27.9 ± 0.5
- trifluoromethyl  48.9 ± 0.6  +27.9 ± 0.6
- methoxy  49.8 ± 0.5  +39.6 ± 0.5
- 4-methylphenyl  40.6 ± 0.8  +27.2 ± 0.8
- dimethylamino  43.8 ± 0.5  +35.9 ± 0.5
- silyl  35.5 ± 0.4  +21.8 ± 0.4
- 2-hydroxyethyl  45.3 ± 0.6  +30.5 ± 0.5
- propynyl  44.5 ± 0.5  +26.7 ± 0.5
- trifluoromethoxy  55.0 ± 0.6  +39.7 ± 0.7
- methylsulfonyl  47.8 ± 0.6  +24.3 ± 0.6
- fluoromethyl  41.8 ± 0.4  +28.5 ± 0.5
- methoxycarbonyl  42.7 ± 0.6  +21.9 ± 0.6
- hydroxy  44.0 ± 0.4  +41.6 ± 0.4
- acetyl  40.4 ± 0.6  +21.0 ± 0.5
- ethyl  40.7 ± 0.5  +31.1 ± 0.5
- methoxymethyl  43.1 ± 0.5  +29.8 ± 0.5
- difluoromethyl  45.2 ± 0.5  +28.8 ± 0.5
- isopropyl  40.0 ± 0.5  +30.8 ± 0.6
- 2-furyl  46.2 ± 0.7  +27.0 ± 0.7
- formyl  41.9 ± 0.5  +19.9 ± 0.5
- 4-chlorophenyl  41.9 ± 0.8  +26.7 ± 0.8
- methyl  42.2 ± 0.4  +31.3 ± 0.4
- ethynyl  45.6 ± 0.4  +26.0 ± 0.5
- isopropenyl  41.2 ± 0.6  +26.0 ± 0.6
- allyl  41.0 ± 0.5  +30.9 ± 0.5
- fluoro  55.1 ± 0.4  +41.5 ± 0.4
- bromo  47.5 ± 0.4  +32.8 ± 0.4
- cyclopropyl  39.4 ± 0.5  +30.2 ± 0.5
- methylthio  41.1 ± 0.5  +27.9 ± 0.5
- H  43.3 ± 0.3  +29.5 ± 0.3
- nitro  49.8 ± 0.5  +27.0 ± 0.5
- 2-thienyl  42.6 ± 0.7  +27.7 ± 0.7
- acetoxy  53.4 ± 0.6  +36.9 ± 0.6
- hydroxymethyl  36.1 ± 0.4  +30.8 ± 0.5
- 4-pyridyl  42.9 ± 0.7  +25.3 ± 0.7
- phenoxy  48.8 ± 0.8  +38.0 ± 0.8
- cyano  49.2 ± 0.4  +24.6 ± 0.5
- dihydroxyboryl  35.0 ± 0.5  +17.1 ± 0.6
- chloro  49.6 ± 0.4  +34.0 ± 0.4
- amino  45.2 ± 0.4  +35.3 ± 0.4